Calculated barriers (gas phase, electronic energies; relative to separate molecules; closed-shell steps only; ±1.8 kJ/mol)

{
 "reactant": "C=C(C)S.NN",
 "reactions_kj_mol": [
  {
   "product": "C=C(C)NN.S",
   "barrier": 170
  },
  {
   "product": "CC(C)(S)NN",
   "barrier": 202,
   "type": "addition"
  }
 ]
}